Calculated reaction path (gas phase, electronic energies; machine-learned potential, ±2 kcal/mol)

CN(CN)P(Cl)C1BS1 → C/[N+](CN)=P(/Cl)=C\B[S-] (ring opening)

18
reactant, positions in Å
C 2.03 0.44 -0.82
N 0.66 0.20 -0.38
C 0.04 -0.97 -0.97
N 0.74 -2.19 -0.58
P 0.20 0.90 1.06
Cl 0.28 -0.67 2.50
C -1.62 0.85 0.97
B -2.40 2.09 1.45
S -2.31 2.06 -0.29
H 2.67 -0.41 -0.61
H 2.03 0.62 -1.90
H 2.42 1.32 -0.33
H -1.02 -0.96 -0.69
H 0.10 -0.88 -2.05
H 0.53 -2.43 0.38
H 0.46 -2.96 -1.17
H -2.10 -0.12 0.98
H -2.83 2.71 2.35

18
transition state, 37.7 kcal/mol above the reactant
C 1.93 0.45 -0.85
N 0.61 0.22 -0.27
C -0.12 -0.90 -0.84
N 0.61 -2.15 -0.69
P 0.37 0.75 1.29
Cl 0.73 -0.93 2.54
C -1.40 0.83 1.50
B -2.25 1.94 0.86
S -1.62 2.40 -0.71
H 2.59 -0.40 -0.69
H 1.81 0.60 -1.92
H 2.36 1.34 -0.41
H -1.12 -0.91 -0.38
H -0.24 -0.71 -1.91
H 0.55 -2.49 0.26
H 0.24 -2.85 -1.31
H -1.85 0.08 2.15
H -3.28 2.33 1.30

18
product, +33.2 kcal/mol relative to the reactant
C 1.77 0.60 -0.83
N 0.51 0.23 -0.17
C -0.16 -0.93 -0.77
N 0.70 -2.09 -0.77
P 0.37 0.56 1.47
Cl 0.63 -1.25 2.50
C -1.31 0.91 1.70
B -2.09 1.68 0.63
S -1.39 2.08 -0.94
H 2.47 -0.23 -0.83
H 1.54 0.88 -1.86
H 2.20 1.46 -0.32
H -1.10 -1.06 -0.22
H -0.40 -0.67 -1.80
H 0.68 -2.57 0.12
H 0.42 -2.74 -1.50
H -1.70 0.75 2.70
H -3.23 1.99 0.81

Bond lengths, start to saddle to product (Å; atoms in order): C7–S9 1.88, 2.73, 2.89